Calculated relative energies of isomers, kJ/mol (gas phase, electronic energies; best shapes found; machine-learned potential)

C=N/C=C\C(C(=O)O)[Si](C)(C)C < C[Si](C)(C)/C=C/C=N\CC(=O)O < C[Si](C)(C)C1CC=NCC(=O)O1
0, 27 ± 4, 29 ± 4

O=CCC/C(O)=N\O < O=NC1(O)CCCO1 < CCCOC(=O)N=O < O=NC(=O)CCCO
0, 58 ± 2, 73 ± 9, 103 ± 9

C=C1OC(=N)CC1(C)C < C=C1OC(N)=CC1(C)C < C=C1O[C@@H](N)[C@@H]2C[C@]12C < CC1(C)[C@@H]2C(=N)O[C@@]21C < C=C(O)C(C)(C)C=C=N < CC1(C)C2=C(N)OC21C
0, 42 ± 3, 67 ± 3, 126 ± 3, 129 ± 3, 311 ± 3

CC1CN(N)C1=O < C=C(C)/C(O)=N/N < CC1C[NH2+]N=C1[O-] < CC(=C=O)CNN < CC1=C(O)N(N)C1 < CC1[CH-]N([NH3+])C1=O
0, 5 ± 2, 42 ± 2, 84 ± 2, 125 ± 2, 320 ± 2